Isomers, calculated energies in kcal/mol (electronic energies, gas phase; best shapes found; ±0.5 kcal/mol)

C=CC(N)(O)CCl  0.0
C=CC(N)(Cl)CO  3.8
C[C@@H]1N[C@@]1(O)CCl  11.2
C=CC([NH3+])(O)[CH-]Cl  60.6

O=C1CC(=O)C(=O)C(=O)O1  0.0
O=C1COC(=O)C(=O)C1=O  22.0
O=C1O[C@@H]2O[C@H]2C(=O)C1=O  75.5

CC1=CC=CNC1  0.0
C=C1C=CCNC1  6.2
C1=C[C@@H]2C[C@@H]2CN1  11.3
C=C(C)/C=C\C=N  13.9
C=CCC(=C)C=N  17.5
CC12C=CCN1C2  18.9

C=CCP(C)(C)=O  0.0
C=CC=P(C)(C)O  31.4
C=CCP(=C)(C)O  36.6
C[PH]1(C)C=CCO1  44.2
CP1(C)(O)C=CC1  44.2
C=C1CP1(C)(C)O  67.8

C=C(C#CC)C(C)C(C)C  0.0
C=C=C=C(C)C(C)C(C)C  10.9
CC1=C=CCC(C)(C)C1C  11.2

C=C(C)C1=CONC1  0.0
C=C1CC(ON)C1=C  24.4
CC1=C2CNOC2C1  25.5

C/P=C(\CCF)C(C)=O  0.0
C/P=C(/CCF)C(C)=O  3.9
CP[C@@]1(C(C)=O)C[C@@H]1F  11.7

O=C(Cl)/N=C\OCBr  0.0
ClC1=NC(Br)OCO1  0.8
ClC1(Br)N=COCO1  5.5
O=C/N=C(/Cl)OCBr  7.9

O=C1ON(O)[C@H](O)[C@@H]1O  0.0
O=C[C@@H](O)[C@@H](O)ON=O  9.2
O=C[C@@H](O)[C@@H](O)[N+](=O)[O-]  9.4
O=CC(O)/C(O)=[N+](/[O-])O  22.8

CC1=NCC/C(=N/N)O1  0.0
CC(=O)/N=C\C/C=N/N  12.0
CC1=NCC=C(NN)O1  12.7
C=C1NCC/C(=N/N)O1  15.1
C=C=NCC/C(O)=N/N  27.2
C/C(O)=N/CC=C=NN  33.3